Computed barriers and reaction energies (electronic energies, gas phase; relative to separate molecules; machine-learned potential, ±0.8 kcal/mol)

CC(C)(N)[CH:4]=[CH2:3].CC(O)[C:2]#C[CH3:1] → CC(O)[C:2](=C=[CH2:1])[CH2:3][CH2:4]C(C)(C)N (addition): broken C1–H5; formed C2–C3, H5–C4; barrier 34.1 kcal/mol; energy change -23.8 kcal/mol

C=CC(C)(C)[NH2:3].CC(O)[C:2]#[C:1]C → C=CC(C)(C)[NH:3]/[C:1](C)=[CH:2]\C(C)O (addition): broken N3–H4; formed C1–N3, C2–H4; barrier 83.3 kcal/mol; energy change -30.6 kcal/mol